Isomers by computed energy, eV (gas phase, no zero-point energy; best shapes found; ±0.02 eV)

CC1=CCC(=S)ON1  0.00
CC1=NO[C@]2(S)C[C@H]12  0.28
CC1=CC=C(S)ON1  0.44

C/C(C(=O)Br)=C(\N)CN  0.00
CC(C(=N)CN)C(=O)Br  0.32
CC(C(=O)Br)/C(N)=C\N  0.33
C=N[C@H](N)[C@H](C)C(=O)Br  0.54
C[C@H](C(=O)Br)[C@@]1(N)CN1  0.91
C/C(=C(/O)Br)C1(N)CN1  1.61

CCNC(=S)N=C=O  0.00
CC/N=C1/NC(=O)S1  0.39
C/C=[NH+]/C(=S)/N=C\[O-]  1.36

C#CC1CCC(=O)N1  0.00
C#CC1CCC(O)=N1  0.50
C=C1C2CCC(=O)N12  0.67
C#CC1CC=C(O)N1  1.14
C#CC(=O)CCC=N  1.22
N=C1CCC=C=CO1  1.35
C#C[C@H](N)[C@H]1CC1=O  2.38